Computed reactions, easiest found (gas phase, electronic energies; relative to the pair in contact; products in contact; machine-learned potential)

From O=C(O)CC(=O)OO.O=N[O-]

| product | barrier (kJ/mol) | reaction energy (kJ/mol) |
|---|---|---|
| O=C(O)/C=C(/[O-])OO.O=NO | 12 ± 3 | -17 ± 3 |
| O=NOCC([O-])(OO)C(=O)O | 240 ± 3 | 95 ± 3 |


From O=C(O)CCC(=O)OO.O=[N+]=O

| product | barrier (kJ/mol) | reaction energy (kJ/mol) |
|---|---|---|
| O=C1CCC(OO)=[O+]1.O=[N+]([O-])O | 98 ± 4 | 20 ± 4 |
| O=C1OCCC(O)=[O+]1.O=[N+]([O-])O | 143 ± 4 | -218 ± 4 |
| O=C(CCC(O)=[OH+])OO[N+](=O)[O-] | 177 ± 9 | -54 ± 4 |


From C[C+](C)C.N#CCC(=O)OO

| product | barrier (kJ/mol) | reaction energy (kJ/mol) |
|---|---|---|
| CC(C)C/[O+]=C(/CC#N)OO | 81 ± 3 | 21 ± 3 |